Calculated reaction path (gas phase, no zero-point energy; ±0.7 kcal/mol)

CC(C)C1=NN(C)C(Br)=CC1 → C=C/C(Br)=N/C.CC(C)C#N (retro-[4+2] cycloaddition)

Start (Å)
C -0.681 1.386 -2.070
C -1.257 1.026 -0.710
C -2.607 0.319 -0.857
C -0.334 0.179 0.122
N 0.712 -0.323 -0.419
N 1.541 -1.093 0.405
C 2.706 -1.559 -0.327
C 1.638 -0.660 1.722
Br 3.315 -0.783 2.586
C 0.587 -0.108 2.336
C -0.692 -0.107 1.560
H 0.269 1.906 -1.971
H -1.380 2.028 -2.605
H -0.508 0.491 -2.665
H -1.424 1.947 -0.142
H -2.486 -0.603 -1.427
H -3.311 0.958 -1.388
H -3.044 0.067 0.109
H 3.424 -0.758 -0.512
H 2.350 -1.945 -1.277
H 3.188 -2.357 0.227
H 0.671 0.323 3.320
H -1.395 0.632 1.940
H -1.188 -1.086 1.608

Saddle point (Å), 34.0 kcal/mol above the start
C -0.644 1.963 -2.015
C -1.171 1.290 -0.754
C -2.554 0.688 -0.989
C -0.216 0.218 -0.289
N 0.699 -0.364 -0.817
N 1.449 -1.731 0.778
C 2.575 -2.388 0.159
C 1.584 -0.930 1.772
Br 3.290 -0.509 2.584
C 0.489 -0.149 2.181
C -0.676 -0.277 1.409
H 0.343 2.388 -1.849
H -1.322 2.759 -2.322
H -0.567 1.238 -2.824
H -1.238 2.026 0.050
H -2.508 -0.056 -1.784
H -3.248 1.470 -1.293
H -2.953 0.209 -0.097
H 3.434 -1.724 0.053
H 2.266 -2.746 -0.818
H 2.869 -3.239 0.776
H 0.643 0.681 2.853
H -1.514 0.351 1.685
H -0.938 -1.286 1.111

Product (Å), -4.4 kcal/mol from the start
C 0.141 2.211 -2.218
C 0.041 0.966 -1.338
C -1.353 0.342 -1.383
C 1.040 -0.026 -1.747
N 1.809 -0.821 -2.088
N 0.495 -1.707 1.348
C 1.661 -2.450 0.934
C 0.516 -0.560 1.837
Br 2.157 0.487 2.107
C -0.675 0.191 2.277
C -1.906 -0.314 2.187
H 1.135 2.648 -2.171
H -0.581 2.952 -1.879
H -0.079 1.963 -3.255
H 0.278 1.240 -0.308
H -1.608 0.061 -2.403
H -2.085 1.065 -1.026
H -1.402 -0.544 -0.753
H 2.588 -1.999 1.286
H 1.677 -2.492 -0.154
H 1.570 -3.464 1.315
H -0.497 1.176 2.684
H -2.758 0.258 2.521
H -2.070 -1.304 1.786

Changing bonds at start, saddle and product (Å; atoms numbered as listed): C4-C11 1.51, 1.83, 4.92; N5-N6 1.40, 2.23, 3.78


C=C(C)N(C)N/C(C)=C\C → C=C([CH-]C)[NH2+]N(C)C(=C)C ([1,3] hydrogen shift)

Start (Å)
C 1.748 0.933 -0.070
C 1.563 -0.359 -0.384
C 2.726 -1.287 -0.588
N 0.295 -0.955 -0.467
C 0.092 -1.993 -1.464
N -0.797 -0.070 -0.453
C -1.220 0.359 0.822
C -1.077 -0.656 1.909
C -1.781 1.560 1.031
C -1.965 2.657 0.027
H 0.935 1.614 0.126
H 2.755 1.303 0.046
H 2.637 -2.163 0.054
H 3.649 -0.770 -0.345
H 2.790 -1.634 -1.618
H 0.841 -2.770 -1.354
H 0.132 -1.601 -2.487
H -0.890 -2.425 -1.296
H -0.641 0.701 -1.094
H -1.531 -1.603 1.612
H -1.561 -0.297 2.813
H -0.027 -0.852 2.122
H -2.151 1.751 2.030
H -1.589 2.404 -0.963
H -1.456 3.568 0.347
H -3.020 2.905 -0.091

Saddle point (Å), 83.1 kcal/mol above the start
C 1.541 1.160 -0.393
C 1.533 -0.174 -0.483
C 2.794 -0.948 -0.739
N 0.395 -0.980 -0.274
C 0.233 -2.131 -1.157
N -0.851 -0.297 -0.196
C -1.246 0.259 1.147
C -1.634 -0.944 1.852
C -1.541 1.562 1.287
C -1.546 2.645 0.252
H 0.669 1.742 -0.158
H 2.480 1.682 -0.497
H 2.918 -1.739 -0.000
H 3.645 -0.277 -0.677
H 2.795 -1.407 -1.728
H 1.120 -2.752 -1.107
H 0.063 -1.835 -2.199
H -0.612 -2.714 -0.802
H -1.006 0.319 -0.998
H -1.635 -1.102 0.167
H -2.265 -0.795 2.722
H -0.812 -1.632 2.042
H -1.912 1.836 2.266
H -1.361 2.284 -0.760
H -0.793 3.410 0.458
H -2.513 3.148 0.240

Product (Å), +73.5 kcal/mol from the start
C 1.671 1.006 0.134
C 1.619 -0.296 -0.165
C 2.848 -1.134 -0.350
N 0.406 -1.031 -0.254
C 0.297 -1.931 -1.399
N -0.744 -0.182 -0.224
C -1.188 0.366 1.140
C -1.071 -0.566 2.143
C -1.660 1.657 1.024
C -2.257 2.273 -0.220
H 0.799 1.607 0.361
H 2.641 1.466 0.241
H 2.792 -2.037 0.258
H 3.719 -0.564 -0.041
H 2.992 -1.433 -1.388
H 1.112 -2.644 -1.363
H 0.326 -1.402 -2.360
H -0.633 -2.490 -1.314
H -0.611 0.623 -0.853
H -1.522 -0.744 -0.561
H -1.523 -0.344 3.097
H -0.333 -1.352 2.088
H -1.891 2.140 1.963
H -2.435 1.550 -1.027
H -1.656 3.079 -0.653
H -3.239 2.702 -0.010

Changing bonds at start, saddle and product (Å; atoms numbered as listed): C8-H20 1.09, 1.69, 2.75; N6-H20 2.67, 1.18, 1.02